Calculated barriers (gas phase, no zero-point energy; from a machine-learned potential, ±2 kcal/mol)

product, barrier (kcal/mol)

CC[C@](C=O)(N=S)[C@H](O)CO
CC/C(C=O)=N/S.O=CCO	25.1
CC/C(=N/SC=O)C(O)CO	29.5  ([1,3] shift of a group)
CC/C(C=O)=N/S.O/C=C/O	35.2
C=C.O=C/C(=N\S)C(O)CO	35.5  (loss of ethylene)
CC[C@]1(C=O)NSOC[C@H]1O	40.1
CC/C(C=O)=N/[S-].OCC=[OH+]	44.1  (dissociation)
CC[C@]1(C=O)NSO[C@@H]1CO	48.4